Calculated relative energies of isomers, kcal/mol (gas phase, electronic energies; best shapes found; from a machine-learned potential)

| isomer | energy |
|---|---|
| CCP(=O)(OC)OC | 0 |
| CC=P(O)(OC)OC | 45 ± 1 |
| CCP1(O)(OC)CO1 | 48 ± 1 |
| C=P(OC)(OC)OC | 54 ± 1 |
| COP1(O)(OC)CC1 | 63 ± 1 |

| isomer | energy |
|---|---|
| CC(C)=C/N=C(\C)O | 0 |
| C/C=N/C=C(/C)CO | 16 ± 1 |
| C=C(C)/C=N\C(C)O | 19 ± 1 |

| isomer | energy |
|---|---|
| CC1=CC(O)=CCC1 | 0 |
| C=C(C)CC=C=CO | 41 ± 1 |
| C#CC(O)CC(=C)C | 42 ± 1 |
| C=C(C)CC1OC1=C | 44 ± 1 |
| C#CC1CC(C)(C)O1 | 46 ± 1 |

| isomer | energy |
|---|---|
| COC(=N)C(C)=C(C)C | 0 |
| COC(=N)[C@@]1(C)C[C@@H]1C | 8 ± 1 |
| COC1=C(C)C(C)(C)N1 | 22 ± 1 |

| isomer | energy |
|---|---|
| C=NC1=C(C)CNC=C1 | 0 |
| C=NC1=CCNCC1=C | 6 ± 1 |
| C=C1CNCC2CN=C12 | 17 ± 1 |
| C=CC(N=C)C(=C)C=N | 19 ± 1 |

| isomer | energy |
|---|---|
| C/C(C=O)=C\C=C=C(Cl)C=O | 0 |
| C/C(C=O)=C\C#CC1(Cl)CO1 | 23 ± 1 |
| CC1(C=O)C=C=C=C(Cl)CO1 | 42 ± 1 |

| isomer | energy |
|---|---|
| CCC(=O)C(=O)/N=C\O | 0 |
| CCC(=O)/C(O)=N/C=O | 1 ± 1 |
| O=C1CCO/C1=N\CO | 16 ± 1 |
| C/C=C1/OC1(O)/N=C\O | 43 ± 1 |

| isomer | energy |
|---|---|
| CCC(C)N=[PH](O)O | 0 |
| CC[C-](C)[NH+]=[PH](O)O | 48 ± 1 |
| CCC(C)N(O)PO | 54 ± 1 |
| CCC(C)[NH+]([O-])PO | 83 ± 1 |

| isomer | energy |
|---|---|
| C=NC(=C)CC(C)Br | 0 |
| C=NC(=C)C(Br)CC | 2 ± 1 |
| CCC(Br)C1=NCC1 | 3 ± 1 |
| CCC1C/C1=N/CBr | 22 ± 1 |

| isomer | energy |
|---|---|
| C[C@H]1C[C@H]1C1=NOCN1 | 0 |
| C=N/C(=N\O)[C@@H]1C[C@@H]1C | 13 ± 2 |
| C=N/C(=[NH+]/[O-])[C@@H]1C[C@@H]1C | 19 ± 2 |
| C=N/C(=C\C(C)C)N=O | 19 ± 2 |
| C=CC/C=C(/N=O)NC | 22 ± 2 |
| C/N=C(\N=O)[C@@H]1C[C@@H]1C | 28 ± 2 |
| CN/C(N=O)=C1/CC1C | 35 ± 2 |